Loss of ammonia: 15 computed examples (gas phase, electronic energies; products apart; closed-shell steps only; machine-learned potential, ±0.6 kcal/mol)

(reaction energy; kcal/mol)
CC(=O)N[C@@H]1CC[C@@H](N)CC1>>CC(=O)NC1CC=CCC1.N  15.3
BN(N)C(=C)N(C)N>>BN(N)C(=C)N=C.N  -7.1
C=C1CN=C=C(N)C1>>C=C1C=NC#CC1.N  38.4
NC1(CBr)CCCO1>>BrCC1=CCCO1.N  19.1
N[C@H]1CC[C@@]1(Cl)Br>>ClC1(Br)C=CC1.N  24.7
C=C1CCC1(C)N>>C=C1CCC1=C.N  18.1
CP(C)[C@@H]1CC[C@H](CN)CC1>>C=C1CCC(P(C)C)CC1.N  12.2
CC(=O)[C@@H]1CC[C@H](N)CC1>>CC(=O)C1CC=CCC1.N  15.1
C[C@H]1C(Br)=CO[C@@H]1N>>Cc1cocc1Br.N  4.4
C/C(SN)=C(\Br)CC#N>>CC(=S)/C(Br)=C/C#N.N  8.2
C[C@H]1C=NC[C@]1(C)N>>CC1=CN=CC1C.N  11.6
NC(=O)C1CCCCC1>>N.O=C1[C@@H]2CC[C@H]1CC2  29.5
C/C([SiH3])=N/CN>>C=NC(C)=[SiH2].N  35.0
CCCC(C)(N)C(O)=S>>C=C(CCC)C(O)=S.N  16.1
CC[C@@H]1CC[C@H](N)CC1>>CCC1CC=CCC1.N  14.6